Loss of propene, calculated (electronic energies, gas phase; products apart; closed-shell steps only; from a machine-learned potential)

(reaction energy; kcal/mol)
- CC(C)C1=C=CCOC1 → C1#CCOCC1.C=CC: +37.7 ± 0.4
- C=C(C)C(C)(O)OP(C)O → C=CC.CC(=O)OP(C)O: +0.9 ± 0.7
- C=CC[C@](C)(P)[C@H](C)C(=C)C → C=C(C)C(C)C(C)=P.C=CC: +15.6 ± 0.8
- COCC(C)PN → C=CC.COPN: +3.4 ± 0.5
- CC(C)C(Cl)C(F)=S → C=CC.F/C(S)=C\Cl: +35.5 ± 0.6
- CCN/C(O)=C/NC(C)C → C=CC.CCN/C(O)=C/N: +20.2 ± 0.7
- CC(C)N/C(N)=C\Cl → C=CC.N=C(N)CCl: +12.6 ± 0.6
- CCCOS(C)(=O)=O → C=CC.CS(=O)(=O)O: +16.2 ± 0.6
- C/C=C/C(=N)CCl → C=CC.N#CCCl: +15.4 ± 0.5
- C=C(C)O/C(=C\C)C(=C)C → C=CC.C=CC(=O)C(=C)C: +12.3 ± 0.4